Isomers, calculated energies in kcal/mol (electronic energies, gas phase; best shapes found; from a machine-learned potential, ±0.7 kcal/mol)

C=CCCCCS(C)(=O)=O < CC1CCCC=S(C)(=O)O1 < C=CCCCCS(=C)(=O)O < C=CCCCC=S(C)(=O)O
0.0, 35.2, 46.5, 48.0